Computed reactions, easiest found (electronic energies, gas phase; reactants and products apart; closed-shell steps only; ±0.6 kcal/mol)

C=CCc1ncccc1-c1ccc(F)cc1
- Fc1ccc(C2=C[C@H]3C=N[C@@]24C[C@@H]4C3)cc1: barrier 59 kcal/mol   ΔE 53 kcal/mol

---

CBC.ClC1=CCC1
- CB(C)[C@H]1CC[C@@H]1Cl: barrier 5 kcal/mol   ΔE -37 kcal/mol  (addition)
- CB(C)C1(Cl)CCC1: barrier 6 kcal/mol   ΔE -38 kcal/mol  (addition)
- CB[C@]1(Cl)CC[C@@H]1C: barrier 21 kcal/mol   ΔE -29 kcal/mol
- C1=CCC1.CB(C)Cl: barrier 38 kcal/mol   ΔE -36 kcal/mol
- CC/C=C(/Cl)B(C)C: barrier 51 kcal/mol   ΔE -42 kcal/mol